Easiest reactions found, calculated (gas phase, electronic energies; relative to separate molecules; products apart, ions in contact; closed-shell steps only; machine-learned potential)

From CC1CNN1.N/C=C1\CC1Br
* CC1C[N-]N1.[NH2+]=C[C@H]1C[C@@H]1Br, energy change 30.1 ± 2.1 kcal/mol   barrier 37.3 ± 2.1 kcal/mol  (hydrogen transfer between molecules)


From CN(P)CCO.N=C=C(S)C=N
* CN(CCO)PC(=N)/C(S)=C\N, energy change -42.6 ± 0.8 kcal/mol   barrier 23.6 ± 0.9 kcal/mol  (addition)
* CN([PH-])CCO.N=CC(=[SH+])C=N, energy change 6.5 ± 2.2 kcal/mol   barrier 24.3 ± 2.2 kcal/mol  (hydrogen transfer between molecules)
* N=C(CN(P)CCO)/C(S)=C\N, energy change -40.3 ± 0.8 kcal/mol   barrier 40.6 ± 0.8 kcal/mol  (addition)
* CN(P)CC(O)C(=N)/C(S)=C\N, energy change -35.9 ± 0.8 kcal/mol   barrier 47.2 ± 0.9 kcal/mol  (addition)


From C[C@]12O[C@H]1CCOC[C@@H]2Cl
* C[C@H]1C(=O)CCOC[C@@H]1Cl, energy change -20.1 ± 0.7 kcal/mol   barrier 63.3 ± 2.1 kcal/mol
* C=C1[C@@H](O)CCOC[C@@H]1Cl, energy change -4.4 ± 0.7 kcal/mol   barrier 67.2 ± 0.7 kcal/mol
* C[C@]1(O)C=CCOC[C@@H]1Cl, energy change -7.3 ± 0.7 kcal/mol   barrier 67.9 ± 0.7 kcal/mol


From C[C@H]1N2OC[C@]12O
* C=O.CC1N=C1O, energy change -16.0 ± 0.5 kcal/mol   barrier 35.4 ± 2.1 kcal/mol  (retro-[2+2] cycloaddition)
* CC1=NC1(O)CO, energy change -40.5 ± 0.5 kcal/mol   barrier 35.4 ± 2.1 kcal/mol
* C=C(O)C(C)N=O, energy change -15.4 ± 0.5 kcal/mol   barrier 41.1 ± 0.5 kcal/mol
* CC1NOCC1=O, energy change -35.2 ± 0.5 kcal/mol   barrier 51.8 ± 0.5 kcal/mol
* CC1=NOCC1O, energy change -39.9 ± 0.5 kcal/mol   barrier 52.1 ± 2.3 kcal/mol
* C=CC1(O)CON1, energy change -7.0 ± 0.5 kcal/mol   barrier 62.9 ± 0.5 kcal/mol
* CCN1OCC1=O, energy change -27.4 ± 0.5 kcal/mol   barrier 72.0 ± 0.5 kcal/mol


From CC1=NC(C)(O)CCC1
* CC(=N)CCCC(C)=O, energy change 6.1 ± 0.6 kcal/mol   barrier 43.9 ± 0.6 kcal/mol
* C=C(O)CCCC(C)=N, energy change 19.7 ± 0.6 kcal/mol   barrier 68.3 ± 0.6 kcal/mol
* C.CC1=CCCC(O)=N1, energy change 10.8 ± 0.6 kcal/mol   barrier 69.6 ± 0.6 kcal/mol  (loss of methane)
* C=C1CCCC(C)=N1.O, energy change 16.3 ± 0.6 kcal/mol   barrier 74.4 ± 0.7 kcal/mol  (loss of water)
* CCC/C(C)=N\C(C)=O, energy change 4.8 ± 0.6 kcal/mol   barrier 85.7 ± 0.6 kcal/mol
* C.CC1=NC(=O)CCC1, energy change 8.0 ± 0.6 kcal/mol   barrier 88.2 ± 0.6 kcal/mol  (loss of methane)


From CC(=O)N1C(=C=N)C1C=N
* C/C([O-])=N/C(C#[NH+])=C/C=N, energy change -3.8 ± 0.7 kcal/mol   barrier 25.6 ± 0.7 kcal/mol  (ring opening)
* CC1=[N+]2[C-](C(=N)O1)C2C=N, energy change 23.8 ± 0.7 kcal/mol   barrier 26.7 ± 0.7 kcal/mol  (ring closure (ring of 5))
* C/C([O-])=N/C(C#[NH+])=C\C=N, energy change 2.0 ± 0.7 kcal/mol   barrier 32.0 ± 0.7 kcal/mol  (ring opening)
* C/C(O)=[N+]1/[C-](C#N)C1C=N, energy change 10.3 ± 0.7 kcal/mol   barrier 37.3 ± 0.7 kcal/mol  ([1,6] hydrogen shift)
* CC(=O)N1[C@@H](C#N)[C@H]1C=N, energy change -36.5 ± 0.7 kcal/mol   barrier 69.9 ± 0.7 kcal/mol


From C=C(OC)C(CN)OO
* C=N.CO/C(C)=C/OO, energy change 25.3 ± 0.6 kcal/mol   barrier 53.2 ± 0.6 kcal/mol
* C=C(OC)C(=O)CN.O, energy change -59.4 ± 0.6 kcal/mol   barrier 66.9 ± 0.7 kcal/mol  (loss of water)


From C=NC1=C(C)C(=C=N)C1OC
* C=N/C(=C\OC)C(C)=C=C=N, energy change 6.7 ± 0.8 kcal/mol   barrier 30.0 ± 0.8 kcal/mol  (ring opening)
* C=N/C(=C/OC)C(C)=C=C=N, energy change 8.5 ± 0.8 kcal/mol   barrier 42.9 ± 0.8 kcal/mol  (ring opening)
* C=NC1=C(C)C(C(=N)OC)=C1, energy change 9.5 ± 0.8 kcal/mol   barrier 66.6 ± 0.8 kcal/mol  ([1,3] shift of a group)